Easiest reactions found, calculated (gas phase, no zero-point energy; reactants and products apart; from a machine-learned potential)

Reactions of C=C(S)S
1. C=C=S.S; activation energy 45 ± 1 kcal/mol, reaction energy 20 ± 1 kcal/mol
2. CC(=S)S; activation energy 50 ± 1 kcal/mol, reaction energy -10 ± 1 kcal/mol
3. SC1CS1; activation energy 60 ± 2 kcal/mol, reaction energy 0 ± 1 kcal/mol
4. C#CS.S; activation energy 84 ± 2 kcal/mol, reaction energy 36 ± 1 kcal/mol

---

Reactions of Cl[C@]12C=C[C@H]1S2.O=CN=C=C=S
1. S=C=C1N=CO[C@H]2[C@@H]1[C@H]1S[C@@]21Cl; activation energy 12 ± 2 kcal/mol, reaction energy -68 ± 2 kcal/mol
2. O=CN=C=C1S[S+]2C(Cl)=C[CH-]C12; activation energy 16 ± 2 kcal/mol, reaction energy -55 ± 2 kcal/mol

---

Reactions of CO/C(N)=C1\CO1
1. C=C([O-])C(=[NH2+])OC; activation energy 24 ± 2 kcal/mol, reaction energy -24 ± 1 kcal/mol
2. COC(=N)[C-]1C[OH+]1; activation energy 36 ± 1 kcal/mol, reaction energy 34 ± 1 kcal/mol
3. CC1(C(N)=O)CO1; activation energy 51 ± 1 kcal/mol, reaction energy -55 ± 1 kcal/mol
4. CO/C(N)=C\C=O; activation energy 59 ± 2 kcal/mol, reaction energy -43 ± 1 kcal/mol
5. CO.N=C=C1CO1; activation energy 65 ± 1 kcal/mol, reaction energy 31 ± 1 kcal/mol